Lowest calculated barriers found (electronic energies, gas phase; relative to separate molecules; from a machine-learned potential, ±3 kJ/mol)

O/C=N\CO.O=NC=C=NO
* [O-][N+]1=C/C(=N\O)N(CO)C1O, Ea = 45 kJ/mol; ΔE -248 kJ/mol
* O/C=N\C(O)C(/C=N\O)=N\O, Ea = 138 kJ/mol; ΔE -241 kJ/mol